Computed reactions, easiest found (gas phase, no zero-point energy; products apart; from a machine-learned potential)

Reactions of CC1(N)C(=O)C12NCN2

| product | barrier (kcal/mol) | reaction energy (kcal/mol) |
|---|---|---|
| CC(N)=C1NCN1.[C-]#[O+] | 26.4 ± 2.1 | -29.7 ± 0.6 |
| C=N.CC1(N)C(=N)C1=O | 48.6 ± 0.6 | 14.9 ± 0.7 |